Calculated reaction energies (electronic energies, gas phase; reactants and products apart; closed-shell steps only)

reaction, reaction energy (kcal/mol)
C=CC(=N)CC=N -> C=CC(=N)/C=C/N | -0.6 ± 0.5
C=CC(=N)CC=N -> CC1NC=CC1=N | -16.4 ± 0.5
C=CC(=N)CC=N -> C=C=C(N)CC=N | 17.5 ± 0.5
C=CC(=N)CC=N -> C1=C2CC(NC1)N2 | 58.2 ± 0.5
C=CC(=N)CC=N -> CC1N=CCC1=N | -14.6 ± 0.5
C=CC(=N)CC=N -> N=C1CC=NCC1 | -13.8 ± 0.5
C=CC(=N)CC=N -> C#N.C=CC(C)=N | 7.9 ± 0.5
C=CC1CCP1.CNC1OCO1 -> C[C@H]([C@H]1CCP1)N(C)C1OCO1 | -18.2 ± 0.8
C=NC(C)=S.C[C@H]1N[C@H](C)S1 -> C/C(S)=N/CC[C@H]1N[C@H](C)S1 | -22.0 ± 0.8
CC1ON=C1Cl -> C/C=C(\Cl)N=O | 0.2 ± 0.4
CC1ON=C1Cl -> C=C/C(Cl)=N\O | -10.9 ± 0.4